Partners for N=C=NCCN: lowest computed barriers found (electronic energies, gas phase; reactants and products apart; closed-shell steps only; machine-learned potential, ±0.6 kcal/mol)

| partner | products | barrier (kcal/mol) | reaction energy (kcal/mol) |
|---|---|---|---|
| hydrogen chloride | NCC/N=C(/N)Cl | 7.6 | -18.5 |
| vinyl alcohol | N=C(CC=O)NCCN | 19.2 | -31.4 |
| formonitrile oxide | NCC/N=c1/[nH]cno1 | 20.4 | -52.4 |
| formic acid | N=C(NCCN)OC=O | 23.6 | -17.3 |
| hydroxyborane | BO/C(N)=N\CCN | 28.0 | -16.9 |
| hydrogen sulfide | N=C(S)NCCN | 33.0 | -22.0 |
| methanol | COC(=N)NCCN | 33.9 | -26.6 |
| hydroxylamine | N=C(NCCN)ON | 38.0 | -25.0 |
| trimethylamine | CN=C=NCCN.CNC | 69.3 | 3.6 |